Loss of hydrogen sulfide, calculated (electronic energies, gas phase; products apart; closed-shell steps only; ±0.6 kcal/mol)

(reaction energy, barrier; kcal/mol)
C=C(F)C1=C(N)C(O)(S)CP1>>C=C(F)C1=C(N)C(=O)CP1.S  5  40
C/C=C(/CCC)SS>>C=CC(=S)CCC.S  21  53
O[C@H](S)[C@H]1N=NP1>>O=CC1N=NP1.S  13  49
CC(S)CCP(C)N>>C/C=C/CP(C)N.S  20  69
C=C(F)C1=C(N)C(O)(S)CP1>>C=C(F)C1=PCC(O)=C1N.S  19  40
CCCC(N)(S)S>>CCCC(N)=S.S  0  36